Computed reactions and barriers (gas phase, electronic energies; reactants and products apart; from a machine-learned potential, ±0.5 kcal/mol)

reactant: C1CC([N:2]=[NH:1])C1.CC/[CH:3]=C(\O)[SH:4]
product: CC[CH:3](C(O)=[S:4])[N:2](C1CCC1)[NH2:1]
bonds: broken S4–H5; formed N1–H5, N2–C3
barrier: 21.3 kcal/mol
reaction energy: -28.5 kcal/mol

reactant: CC[C@:1]1(C)[CH2:2][C@H:3]1[Cl:4]
product: CC[C:1](C)([CH:3]=[CH2:2])[Cl:4]
bonds: broken C1–C2, C3–Cl4; formed C1–Cl4
barrier: 48.1 kcal/mol
reaction energy: -8.0 kcal/mol

reactant: CC[C@@:1]1([CH3:2])[C@H](Cl)[CH2:3]1
product: CC[C:1](C(Cl)[CH3:3])=[CH2:2]
bonds: broken C1–C3, C2–H4; formed C3–H4
barrier: 72.1 kcal/mol
reaction energy: -8.1 kcal/mol

reactant: CC[C@]1(C)[CH2:1][C@H:2]1[Cl:3]
product: CCC1(C)[CH:1]=[CH:2]1.[ClH:3]
bonds: broken C1–H4, C2–Cl3; formed Cl3–H4
barrier: 79.2 kcal/mol
reaction energy: +43.6 kcal/mol